Easiest calculated reactions found for CSC(=O)CCCl, by partner (gas phase, electronic energies; relative to separate molecules; products in contact; from a machine-learned potential)

| partner | products | barrier (kJ/mol) | reaction energy (kJ/mol) |
|---|---|---|---|
| formaldehyde oxide | CSC1(CCCl)OCOO1 | -5 ± 3 | -177 ± 3 |
| ozone | C[S+]=O.O=C(CCCl)O[O-] | 57 ± 3 | -175 ± 9 |
| hydroxyborane | CSC1(CCCl)O[BH2-][OH+]1 | 83 ± 3 | 61 ± 3 |
| hydrogen chloride | CSC(O)(Cl)CCCl | 100 ± 2 | 12 ± 2 |
| hydroxylamine | CSC(O)(CCCl)NO | 127 ± 3 | -11 ± 3 |
| N,N-dimethylvinylamine | CSC(=O)CCCC(Cl)N(C)C | 148 ± 4 | -117 ± 4 |
| methyl vinyl ether | COC(C)O/C(=C\CCl)SC | 151 ± 3 | -2 ± 3 |
| ethanol | CCOC(O)(CCCl)SC | 160 ± 3 | -8 ± 3 |
| methanethiol | CSC(O)(CCCl)SC | 164 ± 3 | 9 ± 3 |
| phenol | CSC(O)(CCCl)Oc1ccccc1 | 169 ± 4 | 14 ± 4 |
| nitrone | CSC(=O)CCON(C)CCl | 172 ± 3 | -62 ± 3 |
| hydrogen cyanide | CS/C(=C\CCl)OC=N | 180 ± 3 | 57 ± 3 |